CSC(=O)CF with 10 partners: lowest calculated barriers found (electronic energies, gas phase; reactants and products apart; closed-shell steps only; ±3 kJ/mol)

| partner | products | barrier (kJ/mol) | reaction energy (kJ/mol) |
|---|---|---|---|
| formic acid | CSC(O)(CF)OC=O | 71 | 10 |
| hydrogen bromide | CSC(O)(Br)CF | 85 | -4 |
| vinyl alcohol | CSC(O)(CF)CC=O | 91 | -60 |
| 2-methoxybutadiene | COC1=CCOC(CF)(SC)C1 | 120 | -65 |
| phosphaethene | CPO/C(=C\F)SC | 125 | -64 |
| ammonia | CS.NC(=O)CF | 141 | -19 |
| hydrogen fluoride | CSC(O)(F)CF | 150 | 2 |
| silane | CSC(CF)O[SiH3] | 167 | -131 |
| methyl vinyl ether | COCCO/C(=C/F)SC | 222 | 50 |
| trimethylphosphine | CSC(O)(CF)CP(C)C | 350 | -17 |